Loss of ammonia, calculated (gas phase, no zero-point energy; closed-shell steps only; ±0.6 kcal/mol)

(barrier; kcal/mol)
C=C=C(CO)C(N)(O)SC>>C=C=C(CO)C(=O)SC.N  36
CC(N)(O)/C(=C/O)C[SiH2]O>>CC(=O)/C(=C/O)C[SiH2]O.N  42
C/C=C(/C)S/C=N/N>>C/C=C(/C)SC#N.N  53
C=C=C1CC(N)N1>>C=C=C1CC=N1.N  58
C=CC#CCCN>>C=CC#CC=C.N  62
CSCNC(=O)CCN>>C=CC(=O)NCSC.N  64
CNC(=O)CCN>>C=CC(=O)NC.N  67
CCC(Cl)(CN)CCN>>C=CC(Cl)(CC)CN.N  69
C[C@H](N)[C@H](N)CF>>C/C=C(\N)CF.N  70
C[C@H](N)[C@H](N)CF>>C=CC(N)CF.N  71
CC(=O)N(O)C(C)CN>>C=C(C)N(O)C(C)=O.N  72
C[C@H](N)[C@@H]1CC(N)=N1>>C=CC1CC(N)=N1.N  77